Partners for O=C=CCC(F)(F)F: lowest calculated barriers found (electronic energies, gas phase; relative to separate molecules; ±0.7 kcal/mol)

| partner | products | barrier (kcal/mol) | reaction energy (kcal/mol) |
|---|---|---|---|
| furan | O=C1[C@@H](CC(F)(F)F)[C@@H]2C=C[C@H]1O2 | 29.1 | -16.1 |
| hydrogen fluoride | O=C(F)CCC(F)(F)F | 30.1 | -32.6 |
| phenol | O=C1C=CC=CC1C(=O)CCC(F)(F)F | 30.4 | -10.7 |
| water | OC(O)=CCC(F)(F)F | 33.9 | -13.8 |
| hydroxylamine | NOC(=O)CCC(F)(F)F | 37.4 | -40.7 |
| phosphine | O=CC(P)CC(F)(F)F | 39.8 | -24.7 |